Loss of methane: 12 computed examples (gas phase, no zero-point energy; products apart; closed-shell steps only)

reaction energy, barrier in kJ/mol
C[SiH]([SiH3])/C=C/N | C.N=C/C=[SiH]/[SiH3] | 179 ± 2 | 376 ± 2
CC1=CCC(C)S/C1=C(\C)P | C.CC1=CCC(C)SC1=C=P | 90 ± 3 | 390 ± 9
C/C=C/O/C(O)=N/CC | C.C=NC(=O)O/C=C/C | 36 ± 3 | 238 ± 3
C=C(C(=O)NN)C(C)O | C.C=C(C=O)C(=O)NN | 38 ± 3 | 376 ± 3
C/C(O)=C(/C=O)OC(C)C=N | C.CC(C=N)OC(=C=O)C=O | 114 ± 3 | 389 ± 3
C[C@@]1(O)S[C@@](C)(C=C=N)C1=N | C.CC1(O)S/C(=C/C#N)C1=N | -29 ± 3 | 351 ± 3
CC(=S)/C(C)=N/O | C.CC(=S)C#[N+][O-] | 144 ± 2 | 321 ± 2
C[C@@]1(O)S[C@@](C)(C=C=N)C1=N | C.CC1(C=C=N)SC(=O)C1=N | 24 ± 3 | 368 ± 3
CCC(C)(N)N(C)/C=C/NC | C.CCC(=N)N(C)/C=C/NC | 23 ± 3 | 366 ± 9
C=NC(C)C(C)(C)O | C.C=NC(C)C(C)=O | 45 ± 2 | 365 ± 2
CC(=N)[C@@](C)(N)[C@H](C)N | C.CC(=N)C(C)(N)C=N | 68 ± 3 | 366 ± 9
CN/C=C(\S)C(C)N(C)NC | C.CNN(C)C(C)C(=S)C=N | 44 ± 3 | 299 ± 3